Easiest reactions found, calculated (electronic energies, gas phase; reactants and products apart; ±0.5 kcal/mol)

Start: C[Si](C)(C)CCCl.S

| product | reaction energy (kcal/mol) | barrier (kcal/mol) |
|---|---|---|
| C.C[Si](C)(S)CCCl | -17.6 | 52.4 |
| CCCl.C[Si](C)(C)S | -17.5 | 54.7 |

---

Start: O=[N+]([O-])CCCl.S

| product | reaction energy (kcal/mol) | barrier (kcal/mol) |
|---|---|---|
| ON(CCCl)OS | +14.8 | 37.8 |
| S.[O-]/[N+](O)=C/CCl | +13.8 | 39.8 |
| [O-][N+](O)(S)CCCl | +21.4 | 40.3 |
| O=NCCCl.O=[SH2] | +29.1 | 71.2 |